Calculated reactions, lowest barriers found (electronic energies, gas phase; products apart; closed-shell steps only)

Reactions of C1=CC(C2CC2)CO1

| product | barrier (kcal/mol) | reaction energy (kcal/mol) |
|---|---|---|
| O=C[C@H]1C[C@H]1C1CC1 | 56.3 ± 0.4 | 5.0 ± 0.3 |
| C/C(=C\C=O)C1CC1 | 64.6 ± 0.3 | -5.3 ± 0.3 |
| CC/C=C1\C=COC1 | 78.0 ± 2.0 | -12.1 ± 0.3 |
| C1=CC1.C1=CCOC1 | 79.2 ± 0.4 | 55.7 ± 0.3 |

Reactions of C=C(C)C(C)=C=CC

| product | barrier (kcal/mol) | reaction energy (kcal/mol) |
|---|---|---|
| C/C=C1/CC(C)=C1C | 37.2 ± 0.3 | -5.8 ± 0.3 |
| C=CC1=C(C)C1(C)C | 61.9 ± 0.4 | 17.2 ± 0.3 |
| C=C/C=C(\C)C(=C)C | 74.0 ± 0.3 | -12.5 ± 0.3 |
| C=C=C.CC#CCC | 75.5 ± 0.3 | 40.8 ± 0.3 |
| C#CC.CC#CCC | 76.7 ± 0.3 | 39.4 ± 0.3 |
| CC#CC(C)=C(C)C | 77.4 ± 0.4 | -1.6 ± 0.3 |

Reactions of BNC(C)(C)C(=C)F

| product | barrier (kcal/mol) | reaction energy (kcal/mol) |
|---|---|---|
| CC1(C)NBCC1F | 44.8 ± 0.6 | -27.0 ± 0.6 |
| C=CC(C)(C)NBF | 64.0 ± 0.6 | -45.8 ± 0.6 |
| BN=C(C)C(C)(C)F | 79.1 ± 0.6 | -2.9 ± 0.6 |
| BNC(=C)C(C)(C)F | 89.5 ± 0.6 | -4.8 ± 0.6 |
| BN=C(C)C.C=CF | 105.2 ± 0.6 | 26.8 ± 0.6 |